Lowest calculated barriers found (gas phase, no zero-point energy; reactants and products apart; closed-shell steps only; from a machine-learned potential)

**CCC(Cl)/C(=C/OO)CS**
* CC[C@@H](Cl)[C@H](CS)C1OO1, activation energy 69 ± 1 kcal/mol   energy change 0 ± 1 kcal/mol
**CCC(O)/C(C=S)=N\O**
* CC/C=C(\C=S)N=O.O, activation energy 40 ± 1 kcal/mol   energy change 28 ± 1 kcal/mol  (loss of water)
* CC/C=C(/C=S)N=O.O, activation energy 45 ± 1 kcal/mol   energy change 28 ± 1 kcal/mol  (loss of water)
* CCC(O)C(=C=S)NO, activation energy 68 ± 1 kcal/mol   energy change 21 ± 1 kcal/mol  ([1,3] hydrogen shift)
* CC.O=N/C(C=S)=C\O, activation energy 69 ± 1 kcal/mol   energy change 30 ± 1 kcal/mol  (loss of ethane)
* CCC(O)/C(=C/S)N=O, activation energy 71 ± 2 kcal/mol   energy change 14 ± 1 kcal/mol  ([1,5] hydrogen shift)
* CCC(O)/C(=C\S)N=O, activation energy 74 ± 1 kcal/mol   energy change 14 ± 1 kcal/mol  ([1,5] hydrogen shift)
* C/C=C/C(C=S)=N\O.O, activation energy 77 ± 1 kcal/mol   energy change 11 ± 1 kcal/mol  (loss of water)
* CCC(O)SC=C=NO, activation energy 78 ± 1 kcal/mol   energy change 20 ± 1 kcal/mol  ([1,3] shift of a group)
* CC.O=C/C(C=S)=N\O, activation energy 95 ± 1 kcal/mol   energy change 22 ± 1 kcal/mol  (loss of ethane)
**C/C=C(/CSC)NCOC**
* C=C(CC)NCOC.C=S, activation energy 42 ± 1 kcal/mol   energy change 28 ± 1 kcal/mol
* COC[NH2+][C-]1CSCC1C, activation energy 76 ± 1 kcal/mol   energy change 43 ± 1 kcal/mol
* C/C=C(/CSC)NC.C=O, activation energy 77 ± 1 kcal/mol   energy change 18 ± 1 kcal/mol  (loss of formaldehyde)
* CC=C=NCOC.CSC, activation energy 107 ± 1 kcal/mol   energy change 32 ± 1 kcal/mol
**CO/C([O-])=C1\C(=O)C=CC(=O)C1CC#N**
* COC(=O)C1(CC#N)C=C([O-])C=CC1=O, activation energy 71 ± 1 kcal/mol   energy change 14 ± 1 kcal/mol  ([1,2] shift of a group)
**CCOC1CC(=S)C1=C=O**
* CC=O.O=CC1=CCC1=S, activation energy 47 ± 1 kcal/mol   energy change 14 ± 1 kcal/mol  (loss of acetaldehyde)
* C=C1SC(=O)/C1=C\OCC, activation energy 47 ± 1 kcal/mol   energy change -13 ± 1 kcal/mol  ([3,3] sigmatropic shift)
* O=C[C@@]12CCO[C@@H]1CC2=S, activation energy 66 ± 2 kcal/mol   energy change -11 ± 1 kcal/mol
* CCOC1C=C(S)C1=C=O, activation energy 70 ± 1 kcal/mol   energy change 16 ± 1 kcal/mol
* C=C.O=C=C1C(=S)CC1O, activation energy 73 ± 1 kcal/mol   energy change 19 ± 1 kcal/mol  (loss of ethylene)
* CCOC1=C(C=O)C(=S)C1, activation energy 76 ± 1 kcal/mol   energy change -6 ± 1 kcal/mol  ([1,3] hydrogen shift)
* CCOC(C=C=O)C=C=S, activation energy 79 ± 1 kcal/mol   energy change 9 ± 1 kcal/mol
**C=NN=C=CN.ON=C=S**
* C=N/N=C(C=N)/C(S)=N/O, activation energy 9 ± 1 kcal/mol   energy change -45 ± 1 kcal/mol  (addition)
* C=NN/C(=C/N)ON=C=S, activation energy 20 ± 1 kcal/mol   energy change -28 ± 1 kcal/mol  (addition)
**CCC(=C=C=C(O)O)OC**
* C=O.CCC#CC=C(O)O, activation energy 44 ± 1 kcal/mol   energy change -5 ± 1 kcal/mol  (loss of formaldehyde)
* CCC(=C=C=C=O)OC.O, activation energy 48 ± 1 kcal/mol   energy change 10 ± 1 kcal/mol  (loss of water)
* COC1=C=CC(O)(O)CC1, activation energy 53 ± 1 kcal/mol   energy change -8 ± 1 kcal/mol
**COO[C@@](O)(OF)[C@H](O)CO**
* COOC(=O)OC(O)CO.F, activation energy 28 ± 1 kcal/mol   energy change -89 ± 1 kcal/mol  (loss of hydrogen fluoride)
* C=O.OCC(O)C(O)(O)OF, activation energy 49 ± 2 kcal/mol   energy change -51 ± 1 kcal/mol  (loss of formaldehyde)
* OCO[C@@](O)(OF)[C@H](O)CO, activation energy 65 ± 1 kcal/mol   energy change -64 ± 1 kcal/mol
**C=N[C@@]1(F)C[C@@H](C)O1**
* C=NC1=CC(C)O1.F, activation energy 44 ± 1 kcal/mol   energy change 24 ± 1 kcal/mol  (loss of hydrogen fluoride)
* C=CC.C=NC(=O)F, activation energy 52 ± 1 kcal/mol   energy change 3 ± 1 kcal/mol  (retro-[2+2] cycloaddition)
* C=NC(=C)F.CC=O, activation energy 69 ± 1 kcal/mol   energy change 15 ± 1 kcal/mol  (retro-[2+2] cycloaddition)
* CC1CCN=C(F)O1, activation energy 77 ± 2 kcal/mol   energy change -26 ± 1 kcal/mol  ([1,3] shift of a group)
**C=C1CCCC1(N)N**
* C=C1CCCC1=N.N, activation energy 58 ± 1 kcal/mol   energy change 10 ± 1 kcal/mol  (loss of ammonia)
* NCC1=C(N)CCC1, activation energy 65 ± 2 kcal/mol   energy change -2 ± 1 kcal/mol  ([1,3] shift of a group)
* C[C@@]12CCC[C@]1(N)N2, activation energy 71 ± 1 kcal/mol   energy change 6 ± 1 kcal/mol
* CC1(N)CCCC1=N, activation energy 72 ± 1 kcal/mol   energy change -7 ± 1 kcal/mol
* C=CCCCC(=N)N, activation energy 76 ± 1 kcal/mol   energy change 3 ± 1 kcal/mol
* C=C(CCC)C(=N)N, activation energy 90 ± 1 kcal/mol   energy change 0 ± 1 kcal/mol
**C=CO[C@@H](Cl)[C@](C)(O)[C@@H](C)Br**
* C[C@H]1O[C@@H](Cl)[C@@](C)([C@@H](C)Br)O1, activation energy 56 ± 1 kcal/mol   energy change -17 ± 1 kcal/mol
* C[C@@H]1O[C@@H](Cl)[C@@](C)([C@@H](C)Br)O1, activation energy 57 ± 1 kcal/mol   energy change -17 ± 1 kcal/mol
* Br.C=CO[C@@H](Cl)[C@](C)(O)C=C, activation energy 58 ± 1 kcal/mol   energy change 23 ± 1 kcal/mol  (loss of hydrogen bromide)
* C=CO/C(Cl)=C(/C)C(C)Br.O, activation energy 78 ± 1 kcal/mol   energy change 16 ± 1 kcal/mol  (loss of water)
* C=CO[C@@H](Cl)C(=C)[C@@H](C)Br.O, activation energy 81 ± 1 kcal/mol   energy change 20 ± 1 kcal/mol  (loss of water)
* C#C.C[C@@H](Br)[C@@](C)(O)[C@@H](O)Cl, activation energy 85 ± 1 kcal/mol   energy change 29 ± 1 kcal/mol  (loss of acetylene)
* C[C@@H]1O[C@@H](Cl)[C@](C)(O)[C@@]1(C)Br, activation energy 90 ± 1 kcal/mol   energy change -17 ± 1 kcal/mol
* C[C@]1(Br)CCO[C@@H](Cl)[C@]1(C)O, activation energy 115 ± 1 kcal/mol   energy change -18 ± 1 kcal/mol
**O[C@@H]1N=C2C[C@H](CS2)N1**
* N=C1CC(NC=O)CS1, activation energy 32 ± 1 kcal/mol   energy change -45 ± 1 kcal/mol
* C1=NC2CSC(=N1)C2.O, activation energy 56 ± 1 kcal/mol   energy change 14 ± 1 kcal/mol  (loss of water)